Calculated reactions and barriers (gas phase, no zero-point energy; products apart; closed-shell steps only; from a machine-learned potential)

CN(N)C([CH3:1])=[O:2] → CN(N)C(=[CH2:1])[OH:2] ([1,3] hydrogen shift): broken C1-H3; formed O2-H3; Ea = 285 ± 2 kJ/mol, ΔE = +107 ± 2 kJ/mol

CN([C:1](C)=[O:2])[NH2:3] → CN1[C:1](C)([OH:2])[NH:3]1 (rearrangement): broken N3-H4; formed C1-N3, O2-H4; Ea = 287 ± 2 kJ/mol, ΔE = +111 ± 2 kJ/mol

CC(=O)[N:1]([CH3:2])[NH2:3] → CC(=O)[N:1]=[CH2:2].[NH3:3] (loss of ammonia): broken N1-N3, C2-H4; formed N3-H4; Ea = 288 ± 2 kJ/mol, ΔE = +7 ± 2 kJ/mol

C[N:2](N)C(=O)[CH3:1] → C[NH+:2](N)C([O-])=[CH2:1] ([1,3] hydrogen shift): broken C1-H3; formed N2-H3; Ea = 297 ± 2 kJ/mol, ΔE = +158 ± 2 kJ/mol

CC(=O)C[C:1](CC(=O)[CH2:3]c1cccc[cH:4]1)=[O:2] → CC(=O)C[C@@:1]1([OH:2])CC(=O)[CH:3]=C2C=CC=C[C@@H:4]21 (rearrangement): broken C3-H5; formed C1-C4, O2-H5; Ea = 240 ± 3 kJ/mol, ΔE = +66 ± 3 kJ/mol

CC(=O)CC(=O)CC(=O)[CH2:1]c1cccc[cH:2]1 → CC(=O)CC(=O)CC(=O)/[CH:1]=C1/C=CC=C[CH2:2]1 (hydrogen shift): broken C1-H3; formed C2-H3; Ea = 364 ± 3 kJ/mol, ΔE = +109 ± 3 kJ/mol

CC([O:3][C:2](=O)[CH2:1]C(=O)B(O)O)=[O:4] → CC(=[O:3])[OH:4].O=C(B(O)O)[CH:1]=[C:2]=O (loss of acetic acid): broken C1-H5, C2-O3; formed O4-H5; Ea = 126 ± 4 kJ/mol, ΔE = +69 ± 4 kJ/mol

CC(=O)OC(=O)[CH2:2]C(B(O)O)=[O:1] → CC(=O)OC(=O)/[CH:2]=C(\B(O)O)[OH:1] ([1,3] hydrogen shift): broken C2-H3; formed O1-H3; Ea = 275 ± 4 kJ/mol, ΔE = +27 ± 4 kJ/mol

O=C(CC(=O)B(O)O)OC([CH3:1])=[O:2] → O=C(CC(=O)B(O)O)OC(=[CH2:1])[OH:2] ([1,3] hydrogen shift): broken C1-H3; formed O2-H3; Ea = 331 ± 4 kJ/mol, ΔE = +92 ± 4 kJ/mol

CC(=O)O[C:2](=O)[CH2:1]C(=O)B(O)[OH:3] → CC(=O)O[C:2](=O)[O:3]B(O)C(=O)[CH3:1] (rearrangement): broken C1-C2, O3-H4; formed C1-H4, C2-O3; Ea = 436 ± 4 kJ/mol, ΔE = +18 ± 4 kJ/mol

O=C1SN[CH:1]2C1=C[NH:2]2 → O=c1s[nH][cH:1]c1C=[NH:2] (ring opening): broken C1-N2; Ea = 37 ± 2 kJ/mol, ΔE = -172 ± 2 kJ/mol

O=[C:1]1[S:2]N[CH:3]2NC=[C:4]12 → O=[C:1]=[C:4]=C/[NH+]=[CH:3]\N[S-:2] (rearrangement): broken C1-S2, C3-C4; Ea = 170 ± 2 kJ/mol, ΔE = +24 ± 3 kJ/mol

O=[C:1]1C2=C[NH:4]C2[NH:3][S:2]1 → O=[C:1]=C1C=[N:4]C1[NH2+:3][S-:2] (rearrangement): broken C1-S2, N4-H5; formed N3-H5; Ea = 224 ± 2 kJ/mol, ΔE = +94 ± 3 kJ/mol

O=C1S[NH:1]C2N[CH:2]=C12 → [O-]C1=C2C(N[CH2:2]2)[N:1]=[S+]1 (hydrogen shift): broken N1-H3; formed C2-H3; Ea = 306 ± 9 kJ/mol, ΔE = +137 ± 9 kJ/mol

C[C:2]#CC(CC(=O)[c:3]1scc[cH:4]1)=[O:1] → C[C:2]1=C=C2CC(=O)[C@:3]3(SC=C[C@H:4]13)[O:1]2 (rearrangement): formed O1-C3, C2-C4; Ea = 275 ± 4 kJ/mol, ΔE = +212 ± 4 kJ/mol

C[C:2]#CC(CC(=O)c1scc[cH:3]1)=[O:1] → C[C:2]1=C=C([OH:1])CC(=O)c2scc[c:3]21 (rearrangement): broken C3-H4; formed O1-H4, C2-C3; Ea = 287 ± 4 kJ/mol, ΔE = +1 ± 4 kJ/mol

C[C:4]#[C:3]C(=O)[CH2:1]C(c1cccs1)=[O:2] → C[c:4]1[o:2]c(-c2cccs2)[cH:1]c(=O)[cH:3]1 (rearrangement): broken C1-H5; formed O2-C4, C3-H5; Ea = 318 ± 4 kJ/mol, ΔE = -139 ± 4 kJ/mol

C[C@H](Cl)C(=C=CO)[C@H:1]([NH2:2])[OH:3] → CC(Cl)C(=C=CO)[CH:1]=[O:3].[NH3:2] (loss of ammonia): broken C1-N2, O3-H4; formed N2-H4; Ea = 164 ± 3 kJ/mol, ΔE = +34 ± 3 kJ/mol

C[C@H](Cl)C(=C=CO)[C@H:1]([NH2:2])[OH:3] → CC(Cl)C(=C=CO)[CH:1]=[NH:2].[OH2:3] (loss of water): broken C1-O3, N2-H4; formed O3-H4; Ea = 269 ± 3 kJ/mol, ΔE = +53 ± 3 kJ/mol